Calculated reaction energies (gas phase, no zero-point energy; relative to the pair in contact; products in contact; from a machine-learned potential, ±0.9 kcal/mol)

reaction, reaction energy (kcal/mol)
C=[N+]([O-])[O-].COC1=CC(=O)NC1=O >> COC1(C[N+](=O)[O-])C=C([O-])NC1=O  -10.4
C=[N+]([O-])[O-].COC1=CC(=O)NC1=O >> COC1=CC([O-])(C[N+](=O)[O-])NC1=O  4.2
C=[N+]([O-])[O-].COC1=CC(=O)NC1=O >> C=[N+]([O-])OC1(OC)C=C([O-])NC1=O  13.9
C=[N+]([O-])[O-].COC1=CC(=O)NC1=O >> CC[N+](=O)[O-].O=C1C=C([O-])C(=O)N1  -39.1
C=[N+]([O-])[O-].COC1=CC(=O)NC1=O >> COC1=C=C([O-])NC1=O.C[N+](=O)[O-]  23.9